Computed reactions, easiest found (electronic energies, gas phase; products apart; machine-learned potential, ±0.4 kcal/mol)

# S=C1NCCO1

| product | barrier (kcal/mol) | reaction energy (kcal/mol) |
|---|---|---|
| SC1=NCCO1 | 42.1 | 9.5 |
| OCCN=C=S | 83.9 | 7.9 |
| O=CCNC=S | 89.9 | 7.4 |
| O=CCN=C=S.[H][H] | 96.2 | 36.1 |
| C=NC(=S)OC | 117.9 | 23.6 |


# CO[C@@H]1C[C@H](C)CN1

| product | barrier (kcal/mol) | reaction energy (kcal/mol) |
|---|---|---|
| CC1CC=NC1.CO | 51.0 | 12.4 |
| CO/C=N\CC(C)C | 94.5 | 6.4 |
| C=NC(CCC)OC | 107.1 | 14.4 |